Calculated start, saddle point and product (gas phase, electronic energies; from a machine-learned potential, ±0.5 kcal/mol)

C[C@@H](Br)[C@H](Br)[SiH2]O → C/C=C\Br.O[SiH2]Br

Start (Å)
C 1.40 -1.63 0.69
C 0.20 -0.72 0.57
Br 0.09 0.40 2.18
C 0.13 0.13 -0.68
Br 1.79 1.12 -1.03
Si -1.25 1.41 -0.74
O -2.61 0.78 -0.09
H 2.32 -1.06 0.76
H 1.45 -2.27 -0.19
H 1.31 -2.26 1.57
H -0.72 -1.29 0.61
H 0.05 -0.56 -1.52
H -1.54 1.67 -2.16
H -0.81 2.63 -0.05
H -2.64 0.74 0.87

Saddle point (Å), 38.2 kcal/mol above the start
C 1.59 -0.97 0.72
C 0.31 -1.05 -0.02
Br -1.05 0.07 2.42
C 0.06 -0.46 -1.22
Br 1.42 0.44 -2.17
Si -1.06 1.19 -0.17
O -2.63 0.91 0.07
H 2.00 0.04 0.69
H 2.31 -1.63 0.23
H 1.45 -1.27 1.76
H -0.48 -1.67 0.38
H -0.78 -0.75 -1.83
H -1.12 1.71 -1.55
H -0.03 1.96 0.53
H -2.80 0.58 0.96

Product (Å), -5.1 kcal/mol from the start
C 1.95 -1.45 0.36
C 0.76 -1.66 -0.52
Br -1.03 0.32 2.26
C 0.42 -0.96 -1.59
Br 1.41 0.51 -2.26
Si -1.62 1.79 0.71
O -3.24 1.89 0.61
H 2.52 -0.57 0.06
H 2.61 -2.32 0.31
H 1.64 -1.33 1.39
H 0.09 -2.47 -0.26
H -0.46 -1.16 -2.18
H -1.14 1.31 -0.59
H -1.00 3.06 1.12
H -3.74 2.14 1.38

Bond lengths, start to saddle to product (Å; atoms in order): C2–Br3 1.97, 3.01, 3.85; C4–Si6 1.89, 2.27, 4.12; Br3–Si6 3.37, 2.81, 2.22


N=CN[SiH2]C(F)CN → N=CN[SiH](F)CCN

Start (Å)
N -0.97 1.98 1.62
C -0.08 2.41 0.83
N 0.29 1.90 -0.41
Si -0.56 0.67 -1.29
C -0.50 -1.01 -0.41
F -1.49 -1.02 0.60
C 0.83 -1.35 0.22
N 0.89 -2.63 0.91
H -1.44 1.14 1.28
H 0.49 3.29 1.12
H 1.05 2.38 -0.86
H 0.15 0.55 -2.57
H -1.98 1.03 -1.48
H -0.79 -1.79 -1.12
H 1.09 -0.57 0.94
H 1.59 -1.33 -0.56
H 0.21 -2.64 1.66
H 0.64 -3.39 0.28

Saddle point (Å), 42.4 kcal/mol above the start
N -1.01 2.21 2.05
C -0.18 2.49 1.14
N 0.03 1.88 -0.10
Si -0.77 0.60 -0.96
C -0.10 -1.13 -0.88
F -1.47 -0.12 0.45
C 1.05 -1.56 -0.06
N 0.84 -2.78 0.69
H -1.60 1.42 1.79
H 0.51 3.31 1.31
H 0.71 2.38 -0.65
H 0.13 0.79 -2.22
H -2.07 0.79 -1.63
H -0.60 -1.96 -1.40
H 1.36 -0.76 0.61
H 1.88 -1.70 -0.78
H 0.04 -2.68 1.30
H 0.68 -3.58 0.09

Product (Å), -58.8 kcal/mol from the start
N -1.81 2.84 1.46
C -0.61 2.66 1.07
N -0.08 1.54 0.43
Si -0.95 0.19 -0.17
C 0.21 -0.81 -1.21
F -1.48 -0.69 1.05
C 1.39 -1.45 -0.46
N 1.05 -2.55 0.43
H -2.41 2.04 1.28
H 0.11 3.45 1.24
H 0.92 1.59 0.29
H 0.58 -0.14 -2.00
H -2.16 0.65 -0.87
H -0.36 -1.59 -1.73
H 1.92 -0.70 0.12
H 2.11 -1.83 -1.19
H 0.36 -2.27 1.11
H 0.65 -3.32 -0.09

Bond lengths, start to saddle to product (Å; atoms in order): Si4–H12 1.47, 1.55, 2.41; C5–F6 1.41, 2.17, 2.83; Si4–F6 2.70, 1.74, 1.60; C5–H12 2.75, 2.36, 1.10